Loss of hydrogen, calculated barrier and reaction energy (gas phase, electronic energies; products apart; closed-shell steps only; machine-learned potential)

barrier, reaction energy in kcal/mol
- CCPO → CCP=O.[H][H]: 70.7 ± 0.3, 28.3 ± 0.3
- O[SiH]1NNCNN1 → O[Si@]12NN[C@H]1NN2.[H][H]: 90.2 ± 0.5, 51.9 ± 0.5
- CCC#CN → CC=C=C=N.[H][H]: 86.9 ± 0.3, 35.9 ± 0.4
- [SiH2-]C1C=N[NH+]=C1 → [H][H].[SiH-]=C1C=CN=[NH+]1: 23.5 ± 0.4, 8.8 ± 0.4
- CC[Si@@H](C)[C@@H](N)O → CC[Si@]1(C)N[C@H]1O.[H][H]: 79.6 ± 0.5, 33.0 ± 0.5
- CC/C(O)=C/O → C/C=C(/O)C=O.[H][H]: 97.4 ± 0.3, 23.1 ± 0.2
- BCC(C)(C)OC → CC1(C)CBCO1.[H][H]: 25.1 ± 0.5, 7.3 ± 0.5
- NCC(O)(F)F → NC1OC1(F)F.[H][H]: 75.2 ± 0.4, 52.6 ± 0.4
- CC/C(F)=N/C → C=N/C(F)=C\C.[H][H]: 89.5 ± 0.4, 41.7 ± 0.4
- N/C=C(/F)CN → N=C/C(F)=C\N.[H][H]: 68.0 ± 0.5, 23.6 ± 0.4
- C[SiH2]C(O)=C=CN → C[SiH]1NC=C=C1O.[H][H]: 81.6 ± 0.5, 25.8 ± 0.5
- CC(C)(C)C(N)Cl → CC(C)(C)C(=N)Cl.[H][H]: 105.8 ± 0.5, 28.9 ± 0.5